[1,3] hydrogen shift, calculated (electronic energies, gas phase; closed-shell steps only)

(barrier, reaction energy; kJ/mol)
CCC(F)/C(O)=C(/C)S | CC[C@@H](F)[C@@H](O)C(C)=S | 267 ± 3 | -2 ± 3
CC1(C)CON=C(N)C1=N | CC1(C)CONC(=N)C1=N | 221 ± 3 | 41 ± 3
C[C@@H]1CN[C@@H](S)NN1C | C[C@@H]1CN[C@@H]([S-])[NH2+]N1C | 155 ± 3 | 73 ± 3
O=C1PON=CC1CCl | OC1=PON=CC1CCl | 250 ± 3 | 24 ± 3
C=C(N)C(C)(S)CC | CCC(C)(S)C(C)=N | 268 ± 2 | -14 ± 2
C=C([O-])C(F)F | [CH-]=C(O)C(F)F | 259 ± 2 | 169 ± 2
C=C(CN)C(N)(S)NC | C=C(CN)C(N)([S-])[NH2+]C | 141 ± 3 | 28 ± 3
C=C(F)[Si]1(Cl)CNN=C1Cl | C=C(F)[Si@@]1(Cl)CN=N[C@@H]1Cl | 363 ± 4 | 39 ± 3
COC(C)/C=N/C(C)(F)F | CO/C(C)=C/NC(C)(F)F | 305 ± 3 | 3 ± 3
C=C(NCC)C(Cl)Cl | CC/N=C(/C)C(Cl)Cl | 269 ± 2 | -7 ± 2